Lowest calculated barriers found (gas phase, electronic energies; products apart; closed-shell steps only; from a machine-learned potential)

product, barrier, reaction energy (kJ/mol)

CCOC1(C)CC=C1C
C=C/C(C)=C(\C)OCC	141 ± 2	-31 ± 2  (ring opening)
C=C1CC=C1C.CCO	293 ± 2	80 ± 2  (loss of ethanol)
C=C(C/C=C/C)OCC	305 ± 8	-30 ± 2

O=CC1=NCC(O)COC1
C=C(C=O)NCC(O)C=O	237 ± 3	-28 ± 3
O=C[C@]12COC[C@H](CN1)O2	247 ± 3	-25 ± 3
C=NC(C=O)COCC=O	252 ± 3	67 ± 3
C=NC(C=O)CO/C=C/O	262 ± 3	102 ± 3
C=C(O)C/N=C(/C=O)CO	335 ± 3	19 ± 3
C/N=C(/C=O)COCC=O	376 ± 3	52 ± 3
COC/C(C=O)=N\CC=O	390 ± 3	48 ± 3
COCC1CN=C(C=O)O1	395 ± 3	-7 ± 3